Calculated relative energies of isomers, kJ/mol (electronic energies, gas phase; best shapes found; machine-learned potential, ±3 kJ/mol)

C=CC(C)C(=C=O)CN  0
C=C1C(O)=C(CN)C1C  18
C=C=C(O)/C(=C/C)CN  68
CC1=C(O)C(CN)=C1C  163